Calculated relative energies of isomers, eV (gas phase, no zero-point energy; best shapes found; from a machine-learned potential)

CC1CN(C(=O)/C=C\Br)C1  0.00
CC1CN(C(O)=C=CBr)C1  1.43 ± 0.03
CC1C[NH+](C([O-])=C=CBr)C1  2.02 ± 0.03

---

CC(=O)C(F)F  0.00
C=C(O)C(F)F  0.41 ± 0.02
CC(O)=C(F)F  0.67 ± 0.02
C[C@]1(F)O[C@@H]1F  0.74 ± 0.02

---

CC/C=C\C(=O)CC(=O)O  0.00
O=C(O)CC(=O)CC1CC1  0.29 ± 0.02
O=C1CC(O)(O)C2(CC2)C1  0.48 ± 0.02
O=C(C=C(O)O)CC1CC1  0.53 ± 0.02
O=C(O)C/C(O)=C/C1CC1  0.64 ± 0.02

---

CC(=O)OCC(C=N)ON=O  0.00
CC(=O)OC/C=C/N[N+](=O)[O-]  0.59 ± 0.03
CC(=O)OC/C=C/N=[N+](\[O-])O  0.87 ± 0.03

---

CC(=O)N/C=C\CCF  0.00
C/C(O)=N\C=C/CCF  0.56 ± 0.03
C[C@H]1N=C[C@@H](CCF)O1  0.58 ± 0.03
C=C(O)N/C=C\CCF  1.13 ± 0.03

---

C/C(C=N)=C(\C)CS  0.00
C/C(=C\N)C(C)C=S  0.15 ± 0.03
C/C(C=S)=C(\C)CN  0.18 ± 0.03
C[C@@H]1[C@@H](N)[C@H]2S[C@@]12C  0.25 ± 0.03
CC1=C(C)[C@@H](N)[C@H]1S  0.29 ± 0.03
CC(=C/[NH3+])/C(C)=C/[S-]  1.58 ± 0.03
CC(=C/[SH2+])/C(C)=C/[NH-]  2.51 ± 0.03

---

Cc1ccc(CC(=O)Cl)cc1  0.00
Cc1ccc(C(Cl)C=O)cc1  0.61 ± 0.03
Cc1ccc(/C=C(/O)Cl)cc1  0.77 ± 0.03
CC1=CC/C(=C\C(=O)Cl)C=C1  1.06 ± 0.03
C=C1C=CC(CC(=O)Cl)C=C1  1.23 ± 0.03

---

CCC1CS1  0.00
C/C=C/SC  0.14 ± 0.02
CC/C=C\S  0.15 ± 0.02
C=CCSC  0.25 ± 0.02
CSC1CC1  0.52 ± 0.02

---

C[Si](C)(C)CC(=O)S(C)(=O)=O  0.00
C[Si](C)(C)/C=C(\O)S(C)(=O)=O  0.42 ± 0.03
C=S(=O)(O)C(=O)C[Si](C)(C)C  1.93 ± 0.03

---

N#CCC(=O)C1CCC1  0.00
N#C/C=C(\O)C1CCC1  0.11 ± 0.03
N#C/C=C(/O)C1CCC1  0.21 ± 0.03
N#CCC(O)=C1CCC1  0.48 ± 0.03
N=C=CC(=O)C1CCC1  0.85 ± 0.03